Calculated reaction energies (gas phase, no zero-point energy; products in contact; closed-shell steps only; from a machine-learned potential, ±3 kJ/mol)

CC[N+](C)(C)CC1CCC1
→ CC[N+](C)(C)C1CCCC1: energy change -72 kJ/mol
→ C=C.C=CC[N+](C)(C)CC: energy change 98 kJ/mol  (retro-[2+2] cycloaddition)
→ CC.C[N+](C)=CC1CCC1: energy change 46 kJ/mol  (loss of ethane)
→ C.C/C=[N+](\C)CC1CCC1: energy change 36 kJ/mol  (loss of methane)